Calculated relative energies of isomers, kJ/mol (electronic energies, gas phase; best shapes found)

| isomer | energy |
|---|---|
| OC1CCN[SiH2]C1 | 0 |
| C[SiH2]C(=O)CCN | 92 ± 2 |
| NCCC1(O)C[SiH2]1 | 203 ± 2 |

| isomer | energy |
|---|---|
| C/C([O-])=C/Oc1ccccc1 | 0 |
| C/C(O)=[C-]/Oc1ccccc1 | 131 ± 2 |
| [CH2-]/C(O)=C/Oc1ccccc1 | 132 ± 2 |

| isomer | energy |
|---|---|
| C[C@H]1CC(=O)C[C@@H]1C=O | 0 |
| C/C=C1/CC(=O)CC1O | 40 ± 2 |
| C/C=C(\C=O)CC(C)=O | 52 ± 2 |
| CCC1(C=O)CC(=O)C1 | 80 ± 2 |
| C=C1C/C(=C/C)C(O)O1 | 93 ± 2 |
| C=C(O)C/C(C=O)=C/C | 93 ± 2 |
| C=C/C(=C\O)CC(=C)O | 138 ± 2 |
| C[C@H]1C[C@]2(O)C[C@]12C=O | 161 ± 2 |

| isomer | energy |
|---|---|
| C[C@H]1CCC[C@]1(CBr)C(=S)Cl | 0 |
| C=CC(CCl)(C(=S)Br)C(C)C | 85 ± 3 |
| C=CC(CBr)(C(=S)Cl)C(C)C | 89 ± 3 |